Calculated barriers (electronic energies, gas phase; relative to separate molecules; closed-shell steps only; machine-learned potential)

product, barrier (kJ/mol)

From CO[SiH](C)S.O=C1C2CCN12
CO[Si@H](C)S[C@]1(O)[C@H]2CCN21	159 ± 3
From CC(Cl)SC(C)(C)CBr
C=CSC(C)(C)CBr.Cl	184 ± 3
CC(C)=CBr.CC(S)Cl	283 ± 3
C=C(C)C.CC(Cl)SBr	294 ± 9
From O=C=C1N=C(O)CCC1Br
O=C=C1NC(=O)CCC1Br	158 ± 3
O=C1C2=N[C@]1(O)CC[C@H]2Br	245 ± 3
O=C1[C@H]2[C@@H](Br)CC=C(O)N12	286 ± 3
O=CC1=NC(O)=CCC1Br	288 ± 3
CCC(Br)C(=C=O)N=C=O	373 ± 3
From COC1=CSN(C)C1N
C/N=[S+]/[CH-]/C(=C\N)OC	193 ± 3
C/N=[S+]\[CH-]/C(=C\N)OC	271 ± 9
C=N[C@H](N)[C@H](C=S)OC	281 ± 3
C=N[C@H](N)[C@@H](C=S)OC	282 ± 3
C/N=C(/N)C(C=S)OC	287 ± 3
C/N=C(\N)C(C=S)OC	290 ± 9
CN/C(N)=C(\C=S)OC	302 ± 3
CO[C@]12CSN(C)[C@H]1N2	318 ± 3
From CNC(N=C=CF)OS
C/N=C/OS.N#CCF	84 ± 3
C/[NH+]=C/O[S-].N#CCF	108 ± 3
CNC=O.N#CC(F)S	159 ± 3
From CCC/C(=C(\C)N)C(Cl)CC
CC.CCC/C(=C\Cl)C(C)=N	293 ± 3